Easiest reactions found, calculated (gas phase, no zero-point energy; reactants and products apart; from a machine-learned potential)

From CC[C@]1(CF)N[C@H]1N
* CCC(N)(C=N)CF, Ea = 1.96 ± 0.02 eV, ΔE = -0.62 ± 0.02 eV
* C=C(CC)NC=N.F, Ea = 2.24 ± 0.02 eV, ΔE = -0.44 ± 0.02 eV  (loss of hydrogen fluoride)
* CCC1(C=N)CN1.F, Ea = 2.25 ± 0.02 eV, ΔE = +0.31 ± 0.02 eV  (loss of hydrogen fluoride)
* C/C=C(/CF)C(N)N, Ea = 3.10 ± 0.02 eV, ΔE = -0.42 ± 0.02 eV
From Nc1nc(=O)[nH]cc1F
* Nc1nc(O)ncc1F, Ea = 1.59 ± 0.03 eV, ΔE = -0.10 ± 0.03 eV  ([1,3] hydrogen shift)
* Nc1[nH]c(=O)ncc1F, Ea = 3.16 ± 0.03 eV, ΔE = +0.37 ± 0.03 eV  ([1,5] hydrogen shift)
* N=CC(F)C(=N)N=C=O, Ea = 3.82 ± 0.03 eV, ΔE = +1.24 ± 0.03 eV
* N=C=NC(=O)N/C=C/F, Ea = 4.74 ± 0.03 eV, ΔE = +1.54 ± 0.03 eV
From CC(=O)C(C)(C=O)CCO
* CC(=O)[C@]1(C)CCO[C@@H]1O, Ea = 1.55 ± 0.02 eV, ΔE = -0.32 ± 0.02 eV
* C/C(O)=C(/C)C=O.C=CO, Ea = 2.83 ± 0.02 eV, ΔE = +1.05 ± 0.02 eV
* C=CC(C)(C=O)C(C)=O.O, Ea = 3.02 ± 0.02 eV, ΔE = +0.62 ± 0.02 eV  (loss of water)
* C=O.CC(=O)C(C)(C)C=O, Ea = 4.13 ± 0.02 eV, ΔE = +0.85 ± 0.02 eV  (loss of formaldehyde)
From C=C(N)SC=O.PCC/C=C/S
* C[C@](N)(SC=O)[C@@H](C=S)CCP, Ea = 0.94 ± 0.04 eV, ΔE = -0.90 ± 0.04 eV  (addition)
* C=C(NC(S)CCCP)SC=O, Ea = 2.46 ± 0.04 eV, ΔE = -0.76 ± 0.04 eV  (addition)
From O=C=NC1=NCNC1(O)Br
* Br.O=C=NC1=NCNC1=O, Ea = 0.18 ± 0.03 eV, ΔE = -0.26 ± 0.03 eV  (loss of hydrogen bromide)
* Br.O=C=NC1=NCN=C1O, Ea = 0.61 ± 0.03 eV, ΔE = +0.21 ± 0.03 eV  (loss of hydrogen bromide)
* O=C=NC1=NC[NH2+]C1([O-])Br, Ea = 1.64 ± 0.03 eV, ΔE = +0.42 ± 0.03 eV  ([1,3] hydrogen shift)
* O.O=C=NC1=NCN=C1Br, Ea = 2.68 ± 0.03 eV, ΔE = +0.44 ± 0.03 eV  (loss of water)
* OC1=NC2=NCNC2(Br)O1, Ea = 2.73 ± 0.03 eV, ΔE = +0.51 ± 0.03 eV
* O.O=C=Nc1nc[nH]c1Br, Ea = 2.79 ± 0.03 eV, ΔE = -0.03 ± 0.03 eV  (loss of water)
From O=C1[C@H](Cl)[C@H]1N=C=S
* S=C1N=C/C(=C\Cl)O1, Ea = 0.54 ± 0.02 eV, ΔE = -1.20 ± 0.03 eV  ([3,3] sigmatropic shift)
* [O-]C(/C=N\C#[S+])=C\Cl, Ea = 0.59 ± 0.02 eV, ΔE = +0.44 ± 0.09 eV  (ring opening)
* O=C(Cl)/C=C/N=C=S, Ea = 0.81 ± 0.03 eV, ΔE = -1.85 ± 0.02 eV
* N#CSOC1=CC1Cl, Ea = 2.47 ± 0.02 eV, ΔE = +1.58 ± 0.02 eV  ([3,3] sigmatropic shift)
From Cc1c[nH]c(=O)nc1N
* Cc1cnc(O)nc1N, Ea = 1.60 ± 0.03 eV, ΔE = -0.04 ± 0.03 eV  ([1,3] hydrogen shift)
* Cc1cnc(=O)[nH]c1N, Ea = 3.18 ± 0.03 eV, ΔE = +0.35 ± 0.03 eV  ([1,5] hydrogen shift)
* CC1C=[NH+]C([O-])=NC1=N, Ea = 3.55 ± 0.03 eV, ΔE = +1.84 ± 0.03 eV  ([1,3] hydrogen shift)
* C/C(=C/N)C(=N)N=C=O, Ea = 4.26 ± 0.03 eV, ΔE = +1.30 ± 0.03 eV
* Cc1c[nH]c(O)nc1=N, Ea = 5.00 ± 0.03 eV, ΔE = +0.61 ± 0.03 eV  ([1,5] hydrogen shift)
From BrC1=CCCN1.CCOC(=N)F
* CCOC(=N)N1CCC=C1Br.F, Ea = 1.46 ± 0.04 eV, ΔE = -0.19 ± 0.04 eV
* CCO[C@](N)(F)[C@H]1CCN=C1Br, Ea = 1.51 ± 0.04 eV, ΔE = -1.01 ± 0.04 eV  (addition)
* CCO/C(F)=N/C1(Br)CCCN1, Ea = 1.89 ± 0.04 eV, ΔE = -1.04 ± 0.04 eV  (addition)
* CCO/C(F)=N/[C@H]1CCN[C@@H]1Br, Ea = 3.52 ± 0.04 eV, ΔE = -0.93 ± 0.04 eV  (addition)